Computed reactions, easiest found (gas phase, electronic energies; ±0.016 eV)

{"reactant": "CC[C@@H]1C(=C=O)O[C@H]1O", "reactions_ev": [{"product": "CCC(C=O)C(=O)C=O", "barrier": 1.72, "reaction_energy": -1.41}, {"product": "CCC(C=O)C(O)=C=O", "barrier": 1.75, "reaction_energy": -0.69}]}